Calculated reaction path (gas phase, no zero-point energy; from a machine-learned potential, ±0.7 kcal/mol)

CO[C@@]1(S)CCC2=C[C@H]21 → CO.S=C1CCC2=CC12 (loss of methanol)

19
reactant, positions in Å
C 1.3 -0.5 2.0
O 1.1 -0.9 0.7
C -0.2 -0.5 0.2
S -1.6 -1.2 1.1
C -0.3 1.1 0.2
C -1.0 1.5 -1.1
C -0.5 0.4 -2.0
C 0.6 -0.2 -2.3
C -0.3 -0.9 -1.3
H 1.4 0.6 2.1
H 2.3 -0.9 2.3
H 0.6 -0.8 2.7
H -1.4 -2.4 0.7
H -0.9 1.4 1.1
H 0.6 1.5 0.2
H -2.1 1.4 -1.1
H -0.8 2.5 -1.5
H 1.7 -0.1 -2.6
H -0.8 -1.8 -1.5

19
transition state, 39.7 kcal/mol above the reactant
C 1.3 -0.5 1.9
O 0.8 -1.2 0.8
C -0.5 -0.6 0.1
S -1.7 -1.5 1.0
C -0.5 1.0 0.3
C -1.1 1.6 -1.1
C -0.5 0.6 -2.0
C 0.6 -0.1 -2.2
C -0.4 -0.8 -1.4
H 1.9 0.3 1.6
H 2.0 -1.2 2.4
H 0.5 -0.2 2.6
H -0.1 -1.9 1.2
H -1.1 1.3 1.1
H 0.5 1.4 0.3
H -2.2 1.5 -1.0
H -0.8 2.6 -1.2
H 1.6 -0.0 -2.5
H -1.0 -1.7 -1.8

19
product, +7.0 kcal/mol relative to the reactant
C 2.0 -0.7 1.9
O 1.8 -1.1 0.6
C -1.2 -0.5 0.1
S -1.7 -1.5 1.3
C -1.1 1.0 0.2
C -1.2 1.7 -1.2
C -0.7 0.6 -2.0
C 0.3 -0.2 -2.0
C -0.9 -0.8 -1.3
H 2.7 0.2 1.9
H 2.4 -1.5 2.5
H 1.1 -0.4 2.3
H 1.1 -1.8 0.6
H -1.8 1.4 1.0
H -0.1 1.3 0.6
H -2.3 1.9 -1.4
H -0.7 2.6 -1.3
H 1.4 -0.3 -1.9
H -1.5 -1.6 -1.8

Changing bonds at start, saddle and product (Å; atoms numbered as listed): O2-C3 1.40, 1.58, 3.09; S4-H13 1.34, 1.71, 2.86; O2-H13 2.93, 1.17, 0.96